Calculated reaction path (electronic energies, gas phase; machine-learned potential, ±0.7 kcal/mol)

C=C1N=C(O)CC1=O → C=C1NC(=O)CC1=O ([1,3] hydrogen shift)

Start (Å)
C -0.57 0.78 2.12
C -0.25 0.33 0.90
N -1.00 0.51 -0.28
C -0.38 -0.06 -1.24
O -0.82 -0.07 -2.49
C 0.91 -0.74 -0.91
C 0.99 -0.46 0.58
O 1.86 -0.81 1.34
H 0.09 0.57 2.94
H -1.47 1.34 2.28
H -1.66 0.41 -2.50
H 1.76 -0.31 -1.45
H 0.88 -1.81 -1.12

Saddle point (Å), 39.4 kcal/mol above the start
C -0.66 0.81 1.99
C -0.29 0.33 0.80
N -0.94 0.44 -0.44
C -0.27 -0.16 -1.40
O -0.90 -0.03 -2.50
C 0.99 -0.80 -0.96
C 0.97 -0.46 0.54
O 1.80 -0.77 1.35
H -0.02 0.62 2.84
H -1.57 1.37 2.12
H -1.64 0.61 -1.55
H 1.87 -0.38 -1.45
H 1.00 -1.88 -1.12

Product (Å), -10.9 kcal/mol from the start
C -0.69 0.80 1.90
C -0.30 0.32 0.72
N -0.93 0.42 -0.51
C -0.27 -0.20 -1.56
O -0.65 -0.22 -2.70
C 1.00 -0.81 -0.99
C 0.96 -0.47 0.49
O 1.77 -0.76 1.33
H -0.06 0.62 2.76
H -1.60 1.36 2.03
H -1.80 0.89 -0.67
H 1.88 -0.39 -1.47
H 1.01 -1.89 -1.14

Changing bonds at start, saddle and product (Å; atoms numbered as listed): O5-H11 0.97, 1.37, 2.58; N3-H11 2.32, 1.33, 1.01


O=C(O)N(Br)c1ccccc1 → BrNc1ccccc1.O=C=O (loss of carbon dioxide)

Start (Å)
O 1.28 -1.19 2.11
C 1.66 0.10 2.12
O 2.23 0.59 3.05
N 1.40 0.76 0.91
Br 1.74 2.59 0.94
C 0.34 0.36 0.04
C -0.98 0.34 0.50
C -1.99 -0.08 -0.36
C -1.68 -0.45 -1.67
C -0.37 -0.41 -2.12
C 0.65 -0.01 -1.26
H 0.85 -1.42 1.28
H -1.20 0.64 1.51
H -3.01 -0.11 -0.01
H -2.47 -0.77 -2.33
H -0.13 -0.70 -3.13
H 1.68 0.03 -1.59

Saddle point (Å), 34.2 kcal/mol above the start
O 2.19 -1.21 2.21
C 1.42 -0.20 2.33
O 0.78 0.34 3.17
N 1.53 0.27 0.80
Br 2.33 1.98 0.66
C 0.34 0.15 -0.00
C -0.92 0.35 0.55
C -2.04 0.19 -0.25
C -1.90 -0.14 -1.60
C -0.63 -0.32 -2.14
C 0.49 -0.18 -1.35
H 2.27 -0.73 1.02
H -1.01 0.61 1.60
H -3.02 0.32 0.17
H -2.78 -0.26 -2.22
H -0.52 -0.58 -3.19
H 1.49 -0.31 -1.75

Product (Å), -13.1 kcal/mol from the start
O 2.36 -1.45 3.16
C 1.40 -0.82 3.29
O 0.43 -0.20 3.45
N 1.62 0.22 0.58
Br 2.16 1.99 1.02
C 0.43 0.20 -0.21
C -0.77 0.64 0.35
C -1.95 0.52 -0.38
C -1.93 -0.05 -1.65
C -0.74 -0.49 -2.20
C 0.45 -0.36 -1.48
H 2.39 -0.12 0.02
H -0.77 1.07 1.34
H -2.88 0.87 0.05
H -2.85 -0.14 -2.21
H -0.72 -0.93 -3.19
H 1.39 -0.68 -1.91

Changing bonds at start, saddle and product (Å; atoms numbered as listed): O1-H12 0.96, 1.29, 3.41; C2-N4 1.40, 1.60, 2.91; N4-H12 2.28, 1.27, 1.01